Calculated start, saddle point and product (gas phase, electronic energies; ±3 kJ/mol)

CCCC(C)(N=O)C(=O)CC → CC=C=O.CCC/C(C)=N\O

Start (Å)
C 1.25 -2.84 -0.56
C 1.07 -1.50 0.13
C -0.41 -1.17 0.31
C -0.66 0.19 0.97
C -0.20 0.25 2.42
N -2.13 0.55 1.03
O -2.87 -0.34 0.69
C -0.00 1.32 0.16
O 0.90 1.98 0.63
C -0.53 1.56 -1.24
C 0.12 2.75 -1.92
H 2.31 -3.08 -0.67
H 0.81 -2.83 -1.56
H 0.78 -3.64 0.01
H 1.57 -1.51 1.10
H 1.56 -0.71 -0.46
H -0.92 -1.20 -0.65
H -0.88 -1.93 0.93
H -0.53 1.18 2.88
H -0.63 -0.59 2.97
H 0.88 0.21 2.47
H -1.61 1.68 -1.16
H -0.38 0.64 -1.81
H 1.20 2.60 -2.00
H -0.28 2.88 -2.92
H -0.04 3.66 -1.35

Saddle point (Å), 192 kJ/mol above the start
C 0.95 -2.99 -0.47
C 0.87 -1.67 0.28
C -0.57 -1.21 0.47
C -0.74 0.08 1.22
C -0.07 0.23 2.55
N -1.64 1.00 0.92
O -2.25 0.83 -0.24
C 0.66 1.55 -0.16
O 1.46 1.87 0.60
C -0.04 1.45 -1.37
C -0.28 2.81 -2.03
H 1.99 -3.31 -0.60
H 0.50 -2.90 -1.46
H 0.42 -3.77 0.07
H 1.36 -1.77 1.25
H 1.44 -0.91 -0.26
H -1.08 -1.14 -0.49
H -1.10 -1.98 1.04
H -0.44 1.13 3.04
H -0.29 -0.63 3.18
H 1.01 0.30 2.45
H -1.17 1.04 -1.03
H 0.44 0.70 -1.98
H 0.65 3.29 -2.33
H -0.90 2.66 -2.91
H -0.82 3.47 -1.36

Product (Å), 25 kJ/mol from the start
C 0.26 -3.11 -0.61
C 0.23 -1.67 -0.13
C -1.05 -1.38 0.67
C -1.07 0.04 1.15
C -0.60 0.35 2.53
N -1.45 1.04 0.44
O -1.87 0.62 -0.84
C 2.02 1.48 -0.05
O 2.19 1.06 1.02
C 1.83 1.95 -1.26
C 0.66 2.81 -1.64
H 1.17 -3.32 -1.18
H -0.59 -3.33 -1.26
H 0.23 -3.81 0.23
H 1.10 -1.47 0.50
H 0.27 -0.99 -0.97
H -1.92 -1.57 0.04
H -1.10 -2.05 1.53
H -0.59 1.42 2.71
H -1.25 -0.13 3.27
H 0.41 -0.05 2.67
H -2.16 1.45 -1.23
H 2.60 1.70 -1.98
H 0.99 3.79 -1.99
H 0.08 2.34 -2.43
H 0.00 2.96 -0.78

Bond lengths, start to saddle to product (Å; atoms in order): C4–C8 1.54, 2.45, 3.62; C10–H22 1.09, 1.24, 4.03; O7–H22 3.02, 1.36, 0.96


CC(S)C#C[BH2-]SC1=[N+](O)CC1 → CC(S)C#C[BH2-]/[S+]=C1\CC[NH+]1[O-] ([1,2] hydrogen shift)

Start (Å)
B -2.09 -1.60 -0.22
C -1.09 -0.95 -1.23
C -0.28 -0.41 -1.96
C 0.72 0.24 -2.79
C 2.04 -0.53 -2.82
S 1.10 1.93 -2.17
H -2.48 -2.70 -0.52
H -2.97 -0.86 0.15
H 0.35 0.36 -3.81
H 2.44 -0.62 -1.81
H 1.86 -1.53 -3.21
H 2.77 -0.02 -3.45
H -0.15 2.40 -2.25
O 0.88 -0.74 3.85
N 0.17 -0.05 2.90
C 0.20 1.36 2.54
C -0.70 0.92 1.35
C -0.55 -0.49 1.88
S -1.03 -2.01 1.44
H 0.24 -1.02 4.51
H -0.25 2.01 3.28
H 1.20 1.70 2.26
H -0.26 1.05 0.36
H -1.72 1.28 1.38

Saddle point (Å), 259 kJ/mol above the start
B -2.12 -1.69 -0.39
C -1.06 -1.00 -1.30
C -0.17 -0.42 -1.90
C 0.93 0.28 -2.54
C 2.23 -0.50 -2.45
S 1.22 1.92 -1.75
H -2.42 -2.81 -0.69
H -3.04 -1.00 -0.05
H 0.69 0.48 -3.59
H 2.50 -0.67 -1.41
H 2.11 -1.47 -2.93
H 3.04 0.05 -2.93
H 0.01 2.42 -2.00
O 1.11 -0.84 3.44
N 0.01 -0.07 2.87
C 0.12 1.30 2.28
C -1.03 0.89 1.32
C -0.81 -0.51 1.82
S -1.09 -2.03 1.33
H -0.05 -0.37 3.94
H -0.05 2.09 3.00
H 1.08 1.39 1.78
H -0.82 1.00 0.26
H -2.01 1.29 1.56

Product (Å), 164 kJ/mol from the start
B -2.07 -1.74 -0.41
C -1.03 -0.99 -1.29
C -0.17 -0.37 -1.88
C 0.88 0.38 -2.54
C 2.23 -0.34 -2.49
S 1.12 2.03 -1.75
H -2.33 -2.86 -0.73
H -3.01 -1.09 -0.04
H 0.62 0.57 -3.58
H 2.53 -0.48 -1.45
H 2.13 -1.32 -2.96
H 2.99 0.23 -3.01
H -0.12 2.48 -1.97
O 1.12 -0.97 3.31
N 0.09 -0.22 3.00
C 0.25 1.13 2.26
C -1.01 0.81 1.43
C -0.84 -0.60 1.88
S -1.03 -2.08 1.31
H -0.51 -0.03 3.82
H 0.26 1.98 2.93
H 1.16 1.04 1.68
H -0.95 0.94 0.36
H -1.93 1.26 1.82

Changing bonds at start, saddle and product (Å; atoms numbered as listed): O14–H20 0.97, 1.35, 1.95; N15–H20 1.87, 1.11, 1.03